Reactions found by calculation (gas phase, electronic energies; products apart; closed-shell steps only; from a machine-learned potential)

reactant: CCC(CC)([OH:1])[C:2](OC)=[O:3]
product: CCC1(CC)[O:1][C:2]1(OC)[OH:3]
bonds: broken O1–H4; formed O1–C2, O3–H4
barrier: 55.2 ± 0.4 kcal/mol
reaction energy: 32.4 ± 0.4 kcal/mol

reactant: CC[C:1](CC)([OH:2])[C:3](=O)[O:4]C
product: CC[C:1](CC)=[O:2].C[OH:4].[O+]#[C-:3]
bonds: broken C1–C3, O2–H5, C3–O4; formed O4–H5
barrier: 58.3 ± 0.4 kcal/mol
reaction energy: 29.2 ± 0.4 kcal/mol

reactant: CC[C:1]([OH:2])([CH2:3]C)[C:4](=O)[O:5]C
product: CC[C:1](=[O:2])[C:4](=O)[CH2:3]C.C[OH:5]
bonds: broken C1–C3, O2–H6, C4–O5; formed C3–C4, O5–H6
barrier: 67.2 ± 0.4 kcal/mol
reaction energy: 27.2 ± 0.4 kcal/mol

reactant: CC[C:3](O)(C(OC)=[O:4])[CH2:2][CH3:1]
product: CC/[C:3](O)=C(/OC)[OH:4].[CH2:1]=[CH2:2]
bonds: broken C1–H5, C2–C3; formed O4–H5
barrier: 71.1 ± 0.4 kcal/mol
reaction energy: 57.1 ± 0.4 kcal/mol

reactant: CCC(O)(C[CH3:1])C(=O)[O:2][CH3:3]
product: CCC(O)(C[CH2:1][CH3:3])C(=O)[OH:2]
bonds: broken C1–H4, O2–C3; formed C1–C3, O2–H4
barrier: 95.7 ± 0.4 kcal/mol
reaction energy: -9.5 ± 0.4 kcal/mol

reactant: CC[C:2](C(=O)OC)([CH2:1]C)[OH:3]
product: CC[C:2](C(=O)OC)=[O:3].C[CH3:1]
bonds: broken C1–C2, O3–H4; formed C1–H4
barrier: 95.8 ± 0.4 kcal/mol
reaction energy: 17.7 ± 0.4 kcal/mol


reactant: C[C@@:1]1(C[C@H]2O[C@@H]2O)C(Br)=C[NH:2]1
product: C/[C:1](C[C@H]1O[C@@H]1O)=C(/Br)C=[NH:2]
bonds: broken C1–N2
barrier: 33.2 ± 0.8 kcal/mol
reaction energy: -15.8 ± 0.8 kcal/mol

reactant: C[C@]1(C[C@H]2[O:1][C@@H:2]2[OH:3])NC=C1Br
product: C[C@]1(C[C@@H]([OH:1])[CH:2]=[O:3])NC=C1Br
bonds: broken O1–C2, O3–H4; formed O1–H4
barrier: 42.1 ± 0.8 kcal/mol
reaction energy: -17.1 ± 0.8 kcal/mol

reactant: C[C@]1(C[C@H:1]2[O:2][C@@H:3]2[OH:4])NC=C1Br
product: C[C@]1(C[C@@H:1]([CH:3]=[O:2])[OH:4])NC=C1Br
bonds: broken C1–O2, C3–O4; formed C1–O4
barrier: 59.2 ± 0.8 kcal/mol
reaction energy: -16.0 ± 0.8 kcal/mol

reactant: C[C@]1(C[C@H:1]2[O:2][C@@H:3]2O)NC=C1Br
product: CC1(C[CH2:1][C:3](O)=[O:2])NC=C1Br
bonds: broken C1–O2, C3–H4; formed C1–H4
barrier: 65.2 ± 2.1 kcal/mol
reaction energy: -40.7 ± 0.8 kcal/mol


reactant: CCC/C(=C(\C)N=[NH:2])[CH3:1]
product: CCCC(/C(C)=N\[NH2:2])=[CH2:1]
bonds: broken C1–H3; formed N2–H3
barrier: 44.9 ± 0.6 kcal/mol
reaction energy: -1.9 ± 0.6 kcal/mol

reactant: C/C([CH2:3][CH2:2][CH3:1])=[C:4](/C)N=N
product: CC(=[CH2:3])[CH:4](C)N=N.[CH2:1]=[CH2:2]
bonds: broken C1–H5, C2–C3; formed C4–H5
barrier: 70.0 ± 0.6 kcal/mol
reaction energy: 30.8 ± 0.6 kcal/mol

reactant: CCC/[C:1](=C(\C)N=[NH:3])[CH3:2]
product: CCC[CH:1]1C(C)=N[NH:3][CH2:2]1
bonds: broken C2–H4; formed C1–H4, C2–N3
barrier: 81.3 ± 0.6 kcal/mol
reaction energy: -17.3 ± 0.6 kcal/mol


reactant: ClC1=C=[CH:1][O:2][CH:3](Br)[NH:4]1
product: Br[CH:3]=[O:2].ClC(C#[CH:1])=[NH:4]
bonds: broken C1–O2, C3–N4
barrier: 19.1 ± 0.6 kcal/mol
reaction energy: -7.2 ± 0.6 kcal/mol

reactant: ClC1=C=CO[CH:1]([Br:2])[NH:3]1
product: ClC1=C=CO[CH:1]=[N:3]1.[BrH:2]
bonds: broken C1–Br2, N3–H4; formed Br2–H4
barrier: 21.9 ± 0.6 kcal/mol
reaction energy: 12.2 ± 0.6 kcal/mol

reactant: ClC1=C=C[O:1][CH:2](Br)N1
product: ClC(=C=C[O-:1])/[NH+]=[CH:2]/Br
bonds: broken O1–C2
barrier: 29.9 ± 0.6 kcal/mol
reaction energy: 19.1 ± 0.6 kcal/mol

reactant: BrC1OC=C=[C:2]([Cl:1])[NH:3]1
product: BrC1OC=C=[C:2]=[N:3]1.[ClH:1]
bonds: broken Cl1–C2, N3–H4; formed Cl1–H4
barrier: 53.6 ± 0.6 kcal/mol
reaction energy: 36.3 ± 0.6 kcal/mol


reactant: CO[CH2:1][CH:2](C(C)C)[OH:3]
product: CO/[CH:1]=[CH:2]/C(C)C.[OH2:3]
bonds: broken C1–H4, C2–O3; formed O3–H4
barrier: 74.5 ± 0.3 kcal/mol
reaction energy: 12.0 ± 0.3 kcal/mol

reactant: CO[CH2:1][CH:2](C(C)C)[OH:3]
product: CO/[CH:1]=[CH:2]\C(C)C.[OH2:3]
bonds: broken C1–H4, C2–O3; formed O3–H4
barrier: 76.6 ± 0.3 kcal/mol
reaction energy: 13.0 ± 0.3 kcal/mol

reactant: CC(C)[CH:3](O)[CH2:2][O:1]C
product: CC(C)[C:3](O)=[CH2:2].C[OH:1]
bonds: broken O1–C2, C3–H4; formed O1–H4
barrier: 77.8 ± 0.3 kcal/mol
reaction energy: 12.6 ± 0.3 kcal/mol

reactant: CO[CH2:1][CH:2](C(C)C)[OH:3]
product: CC(C)[CH:2]=[O:3].CO[CH3:1]
bonds: broken C1–C2, O3–H4; formed C1–H4
barrier: 85.6 ± 0.3 kcal/mol
reaction energy: 17.3 ± 0.3 kcal/mol

reactant: CC(C)C(O)[CH2:3][O:2][CH3:1]
product: CC(C)C(O)[CH3:3].[CH2:1]=[O:2]
bonds: broken C1–H4, O2–C3; formed C3–H4
barrier: 91.6 ± 2.0 kcal/mol
reaction energy: 10.3 ± 0.3 kcal/mol

reactant: COC[CH:1]([OH:2])[CH:3](C)C
product: COC[CH:1]=[O:2].C[CH2:3]C
bonds: broken C1–C3, O2–H4; formed C3–H4
barrier: 94.7 ± 0.3 kcal/mol
reaction energy: 18.7 ± 0.3 kcal/mol


reactant: C[C:1]#C[CH:2]1C=[C:3]1[OH:4]
product: C[CH:1]=C=[CH:2]C=[C:3]=[O:4]
bonds: broken C2–C3, O4–H5; formed C1–H5
barrier: 27.9 ± 0.3 kcal/mol
reaction energy: -40.5 ± 0.3 kcal/mol

reactant: CC#C[CH:1]1C=[C:2]1[OH:3]
product: CC#C[CH2:1]C=[C:2]=[O:3]
bonds: broken C1–C2, O3–H4; formed C1–H4
barrier: 57.9 ± 0.3 kcal/mol
reaction energy: -39.5 ± 0.3 kcal/mol

reactant: CC#CC1C([OH:2])=[CH:1]1
product: CC#CC1C(=[O:2])[CH2:1]1
bonds: broken O2–H3; formed C1–H3
barrier: 67.6 ± 0.3 kcal/mol
reaction energy: -20.6 ± 0.3 kcal/mol


reactant: CC1(C)CC[C@H:1]([NH2:2])[C@H:3]1N
product: CC1(C)CC[CH:1]=[C:3]1N.[NH3:2]
bonds: broken C1–N2, C3–H4; formed N2–H4
barrier: 70.6 ± 0.7 kcal/mol
reaction energy: 8.7 ± 0.6 kcal/mol

reactant: C[C:1]1([CH3:2])[C@H](N)[C@@H](N)C[CH2:3]1
product: C[C:1]1=[CH:3]C[C@H](N)[C@H]1N.[CH4:2]
bonds: broken C1–C2, C3–H4; formed C2–H4
barrier: 90.4 ± 2.1 kcal/mol
reaction energy: 18.4 ± 0.6 kcal/mol

reactant: CC1(C)C[CH2:1][C@H:2]([NH2:3])[C@H]1N
product: CC(C)(C[CH3:1])C(N)[CH:2]=[NH:3]
bonds: broken C1–C2, N3–H4; formed C1–H4
barrier: 104.4 ± 0.6 kcal/mol
reaction energy: 12.7 ± 0.6 kcal/mol


reactant: CC[CH:2](C(C)=[S:3])[BH:1]C
product: CC/[CH:2]=C(/C)[S:3][BH:1]C
bonds: broken B1–C2; formed B1–S3
barrier: 3.0 ± 0.6 kcal/mol
reaction energy: -19.0 ± 0.6 kcal/mol

reactant: CC(=S)[CH:2]([BH:1]C)[CH2:3]C
product: CC(=S)/[CH:2]=[CH:3]/C.C[BH2:1]
bonds: broken B1–C2, C3–H4; formed B1–H4
barrier: 26.4 ± 0.6 kcal/mol
reaction energy: 29.8 ± 0.6 kcal/mol

reactant: CC[CH:2]([BH:1]C)[C:3](C)=S
product: CC[CH2:2][B:1](C)[C:3](C)=S
bonds: broken B1–H4, C2–C3; formed B1–C3, C2–H4
barrier: 44.8 ± 0.6 kcal/mol
reaction energy: -8.9 ± 0.6 kcal/mol

reactant: CB[CH:1](CC)C(C)=[S:2]
product: CB/[C:1](CC)=C(\C)[SH:2]
bonds: broken C1–H3; formed S2–H3
barrier: 49.1 ± 0.6 kcal/mol
reaction energy: -2.6 ± 0.6 kcal/mol

reactant: CBC(CC)C([CH3:1])=[S:2]
product: CBC(CC)C(=[CH2:1])[SH:2]
bonds: broken C1–H3; formed S2–H3
barrier: 59.6 ± 0.6 kcal/mol
reaction energy: 6.4 ± 0.6 kcal/mol